Computed barriers and reaction energies (gas phase, no zero-point energy; reactants and products apart; closed-shell steps only)

CO[C@H:1]1[CH2:2][C@@](C)(CF)[CH2:3]1 → CO/[CH:1]=[CH:3]/C(C)(CF)[CH3:2] (rearrangement): broken C1–C2, C3–H4; formed C2–H4; Ea = 3.47 ± 0.09 eV   ΔE = -0.20 ± 0.03 eV

C[C@@:1]1(P)C(=[S:2])[C@H:3]1[OH:4] → C/[C:1](P)=C(\[SH:2])[CH:3]=[O:4] (rearrangement): broken C1–C3, O4–H5; formed S2–H5; Ea = 0.22 ± 0.02 eV   ΔE = -1.35 ± 0.02 eV

C[C@:1]1([PH2:2])[C@H](O)[C:3]1=S → C[C:1](C(O)[CH:3]=S)=[PH:2] (rearrangement): broken C1–C3, P2–H4; formed C3–H4; Ea = 1.39 ± 0.02 eV   ΔE = -0.83 ± 0.02 eV

CN(C)[CH3:3].OCC1CC[CH:1]=[CH:2]1 → CN(C)[CH2:3][C@H:1]1CC[C@H](CO)[CH2:2]1 (addition): broken C3–H4; formed C1–C3, C2–H4; Ea = 3.98 ± 0.03 eV   ΔE = -0.90 ± 0.03 eV

C#C[C@:1]([C@@H](C)Cl)([NH2:2])[Br:3] → C#C[C:1](C(C)Cl)=[NH:2].[BrH:3] (loss of hydrogen bromide): broken C1–Br3, N2–H4; formed Br3–H4; Ea = 0.96 ± 0.02 eV   ΔE = +0.68 ± 0.03 eV

N[C@:2](Br)(C#[CH:1])[C@H:3](Cl)[CH3:4] → Cl[CH:3]=[CH2:4].N[C:2](Br)=C=[CH2:1] (fragmentation): broken C2–C3, C4–H5; formed C1–H5; Ea = 2.93 ± 0.02 eV   ΔE = +1.29 ± 0.02 eV

C#C[C@](N)(Br)[C@@H:1]([CH3:2])[Cl:3] → C#CC(N)(Br)[CH:1]=[CH2:2].[ClH:3] (loss of hydrogen chloride): broken C1–Cl3, C2–H4; formed Cl3–H4; Ea = 2.94 ± 0.03 eV   ΔE = +0.93 ± 0.02 eV

C#[C:1][C@:2](Br)([C@@H](C)Cl)[NH2:3] → C#[CH:1].CC(Cl)[C:2](Br)=[NH:3] (loss of acetylene): broken C1–C2, N3–H4; formed C1–H4; Ea = 3.78 ± 0.03 eV   ΔE = +0.88 ± 0.03 eV

COC(=O)C1CC[CH:1]=[CH:2]1.[N+](=[NH:3])=[N-:4] → COC(=O)[C@H]1CC[C@@H:1]2[C@H:2]1[NH:3]N=[N:4]2 ([3+2] cycloaddition): formed C1–N4, C2–N3; Ea = 0.79 ± 0.04 eV   ΔE = -1.21 ± 0.04 eV

COC(=O)C1CC[CH:1]=[CH:2]1.[N+](=[NH:3])=[N-:4] → COC(=O)[C@H]1CC[C@H:1]2[C@@H:2]1[NH:3]N=[N:4]2 ([3+2] cycloaddition): formed C1–N4, C2–N3; Ea = 0.86 ± 0.04 eV   ΔE = -1.18 ± 0.04 eV

COC(=O)C1CC[CH:1]=[CH:2]1.[N+](=[NH:3])=[N-:4] → COC(=O)[C@H]1CC[C@H:1]2[C@@H:2]1[N:4]=N[NH:3]2 ([3+2] cycloaddition): formed C1–N3, C2–N4; Ea = 1.03 ± 0.04 eV   ΔE = -1.19 ± 0.04 eV

COC(=O)C1CC[CH:1]=[CH:2]1.[N+](=[NH:3])=[N-:4] → COC(=O)[C@H]1CC[C@H:1]([N:4]=[N+]=[N-:3])[CH2:2]1 (addition): broken N3–H5; formed C1–N4, C2–H5; Ea = 1.20 ± 0.04 eV   ΔE = -0.83 ± 0.04 eV

COC(=O)C1C[CH2:2]C=[CH:1]1.N=[N+:3]=[N-:4] → COC(=O)[C@H]1C[CH:2]=C[C@@H:1]1[N+:3]([NH-])=[NH:4] (addition): broken C2–H5; formed C1–N3, H5–N4; Ea = 2.16 ± 0.04 eV   ΔE = +0.27 ± 0.04 eV

C1=[CH:3]C[CH:4]=C1.O=C(O)C1CC[CH:1]=[CH:2]1 → O=C(O)[C@H]1CC[C@H:1]2[C@@H:2]1[C@@H:3]1C=C[C@H:4]2C1 ([4+2] cycloaddition): formed C1–C4, C2–C3; Ea = 0.97 ± 0.02 eV   ΔE = -1.23 ± 0.02 eV

C1=C[CH:4]=C[CH2:3]1.O=C(O)C1CC[CH:1]=[CH:2]1 → O=C(O)[C@@H]1CC[CH2:1][C@H:2]1[CH:4]1C=C[CH:3]=C1 (addition): broken C3–H5; formed C1–H5, C2–C4; Ea = 1.46 ± 0.02 eV   ΔE = -1.03 ± 0.02 eV

C1=[CH:3]C[CH:4]=C1.O[C:1](C1C=CCC1)=[O:2] → O[C@:1]1([C@H]2C=CCC2)[O:2][C@H:4]2C=C[C@@H:3]1C2 ([4+2] cycloaddition): formed C1–C3, O2–C4; Ea = 1.56 ± 0.02 eV   ΔE = +0.24 ± 0.02 eV

C1=C[CH:3]=[CH:2]C1.O=C(O)[CH:1]1C=CCC1 → O=C(O)[C@:1]1([C@H:3]2C=CC[CH2:2]2)C=CCC1 (addition): broken C1–H4; formed C1–C3, H4–C2; Ea = 1.68 ± 0.02 eV   ΔE = -0.87 ± 0.02 eV